Loss of hydrogen cyanide, calculated (gas phase, no zero-point energy; closed-shell steps only)

barrier in kcal/mol
C=NC(C)C(=C)C=N → C#N.C/C=C(/C)C=N: 46.5 ± 0.6
C=NN(C)C1CC1=C → C#N.C=C1CC1NC: 57.9 ± 0.6
CCN(C=N)C(=O)C#N → C#N.CC/N=C(\O)C#N: 58.3 ± 0.6
C=NN(O)CC → C#N.CCNO: 59.4 ± 0.4
C=NC(C)C(=C)C=N → C#N.C=CC(C)N=C: 105.6 ± 2.1
CP(OC=S)SC=N → C#N.C[PH](=S)OC=S: 30.4 ± 0.6
CCN(C=N)C(=O)C#N → C#N.CC/N=C(/O)C#N: 41.3 ± 0.6
C=NC(=O)C=N → C#N.CN=C=O: 37.5 ± 0.5
N=CC1SC(=S)CC1=S → C#N.S=C1CC(S)=CS1: 32.8 ± 0.7
C=NC(=O)C=N → C#N.N=CC=O: 76.9 ± 0.4